Hydrogen transfer between molecules, calculated reaction energy and barrier (gas phase, electronic energies; relative to the pair in contact; products in contact; ±3 kJ/mol)

reaction energy, barrier in kJ/mol
- C[O-].N#CC/C=C/[N+](=O)[O-] → CO.N#C/C=C/C=[N+]([O-])[O-]: -131, 2
- C=C[O-].O=[N+]([O-])/C=C/CCl → C=CO.[O-][N+]([O-])=C/C=C/Cl: -42, 19
- N#CC/C=C/[N+](=O)[O-].[N-]=[N+]=[N-] → N#C/C=C\C=[N+]([O-])[O-].[N-]=[N+]=N: -17, 24
- O=C/C=C/[N+](=O)[O-].[BH4-] → B.O=[N+]([O-])C/C=C\[O-]: +1, 46
- O=[N+]([O-])/C=C/O.[Cl-] → Cl.O=[N+]([O-])/C=C/[O-]: +77, 85
- O=[N+]([O-])/C=C/CCO.[F-] → F.[O-][N+]([O-])=C/C=C\CO: +3, 28
- C=CC/C=C/[N+](=O)[O-].[CH2-]C#N → C=CCC=C=[N+]([O-])[O-].CC#N: -18, 43
- C[S-].N#CC/C=C\[N+](=O)[O-] → CS.N#C/C=C\C=[N+]([O-])[O-]: -54, 27
- C/C=C/[N+](=O)[O-].[N-]=[N+]=[N-] → C=CC=[N+]([O-])[O-].[N-]=[N+]=N: +44, 65
- CN(C)/C=C/[N+](=O)[O-].[OH-] → CN(C)C=C=[N+]([O-])[O-].O: -22, 12
- O=[N+]([O-])/C=C/c1ccncc1.[BH4-] → B.O=[N+]([O-])CC=C1C=C[N-]C=C1: +43, 51
- O=[N+]([O-])/C=C/CCl.[OH-] → O.[O-][N+]([O-])=C=CCCl: -42, 7